Calculated reactions (electronic energies, gas phase; closed-shell steps only; ±0.8 kcal/mol)

Start: CC[C@@]1(C)S[C@@H]([SiH3])CCC1=S

| product | barrier (kcal/mol) |
|---|---|
| C=C(CC)C(=S)CCC([SiH3])S | 65.9 |